Calculated reaction energies (gas phase, no zero-point energy; products apart, ions in contact)

CCON=C=C=C=C=N

| product | reaction energy (kcal/mol) | kind |
|---|---|---|
| CC[O-].N#CC#CC#[NH+] | +16.9 ± 2.1 | dissociation |
| CCON=C=C=C1C=N1 | +18.1 ± 0.6 |  |

N[C@@H](O)N1N[C@H]1F

| product | reaction energy (kcal/mol) | kind |
|---|---|---|
| N.O=CN1NC1F | +10.0 ± 0.5 | loss of ammonia |
| NNC(F)/N=C/O | -16.6 ± 0.5 |  |
| N.O/C=N/N=C/F | -6.5 ± 0.5 | loss of ammonia |
| N=CN1NC1F.O | +14.3 ± 0.5 | loss of water |
| F.NC(O)N1C=N1 | +28.9 ± 0.5 | loss of hydrogen fluoride |